Calculated reaction path (gas phase, electronic energies; ±0.6 kcal/mol)

CCC1=C(Br)SC1 → C=C(CC)C(=S)Br (ring opening)

Start (Å)
C -0.53 -0.39 -1.75
C 0.29 -0.89 -0.56
C 0.18 0.01 0.62
C -0.30 -0.16 1.86
Br -1.07 -1.62 2.72
S -0.01 1.45 2.52
C 0.59 1.45 0.77
H -0.41 -1.05 -2.60
H -1.59 -0.33 -1.50
H -0.21 0.61 -2.05
H 1.34 -0.98 -0.85
H -0.05 -1.89 -0.27
H 1.66 1.64 0.71
H 0.03 2.16 0.16

Saddle point (Å), 28 kcal/mol above the start
C -0.57 -0.75 -1.62
C 0.45 -0.82 -0.48
C 0.23 0.23 0.56
C -0.38 0.12 1.78
Br -1.54 -1.27 2.28
S 0.04 1.40 2.82
C 0.69 1.57 0.47
H -0.38 -1.53 -2.35
H -1.58 -0.88 -1.24
H -0.51 0.21 -2.12
H 1.46 -0.70 -0.88
H 0.40 -1.80 -0.00
H 1.64 1.81 -0.01
H -0.01 2.40 0.58

Product (Å), -1 kcal/mol from the start
C -0.55 -0.90 -1.46
C 0.50 -0.77 -0.36
C 0.29 0.43 0.52
C -0.42 0.32 1.81
Br -1.64 -1.16 1.90
S -0.25 1.28 3.09
C 0.70 1.65 0.13
H -0.36 -1.78 -2.07
H -1.55 -1.00 -1.03
H -0.54 -0.02 -2.10
H 1.49 -0.67 -0.82
H 0.53 -1.68 0.24
H 1.22 1.77 -0.81
H 0.52 2.53 0.74

Changing bonds at start, saddle and product (Å; atoms numbered as listed): S6–C7 1.85, 2.45, 3.13


C=CSSC(C)OCSC → CC=S.CSCOC(C)=S

Start (Å)
C 2.71 0.15 -2.95
C 2.55 -0.39 -1.74
S 1.68 -1.90 -1.50
S 0.63 -1.51 0.20
C -0.83 -0.59 -0.49
C -1.88 -1.53 -1.00
O -1.38 0.18 0.55
C -0.65 1.37 0.80
S -1.32 2.21 2.22
C -0.81 1.04 3.49
H 3.32 1.03 -3.08
H 2.26 -0.30 -3.83
H 2.98 0.05 -0.85
H -0.43 0.05 -1.28
H -1.46 -2.17 -1.77
H -2.71 -0.96 -1.42
H -2.25 -2.15 -0.19
H 0.40 1.14 0.97
H -0.74 2.06 -0.05
H -1.14 1.45 4.45
H -1.28 0.08 3.33
H 0.27 0.94 3.50

Saddle point (Å), 41 kcal/mol above the start
C 1.21 0.11 -2.24
C 2.32 -0.41 -1.54
S 2.19 -2.01 -1.07
S 0.50 -1.63 0.49
C -0.61 -0.68 -0.39
C -1.65 -1.33 -1.26
O -1.12 0.48 0.18
C -0.17 1.42 0.67
S -0.77 2.23 2.14
C -0.58 0.86 3.29
H 1.18 1.18 -2.45
H 0.81 -0.51 -3.04
H 2.98 0.25 -0.99
H 0.29 -0.13 -1.39
H -1.21 -2.17 -1.79
H -2.05 -0.61 -1.97
H -2.47 -1.70 -0.65
H 0.78 0.93 0.87
H -0.03 2.20 -0.09
H -0.94 1.21 4.26
H -1.17 0.01 2.97
H 0.47 0.57 3.38

Product (Å), 7 kcal/mol from the start
C 1.55 0.15 -2.68
C 2.67 -0.54 -1.99
S 3.21 -2.02 -2.31
S 0.48 -1.39 0.75
C -0.81 -0.67 0.07
C -1.85 -1.39 -0.74
O -1.11 0.63 0.10
C -0.30 1.55 0.86
S -1.13 2.14 2.32
C -0.98 0.69 3.38
H 1.91 1.06 -3.16
H 1.09 -0.50 -3.43
H 3.15 0.03 -1.20
H 0.80 0.46 -1.95
H -1.62 -2.44 -0.80
H -1.90 -0.96 -1.74
H -2.83 -1.23 -0.27
H 0.65 1.07 1.10
H -0.15 2.41 0.22
H -1.43 0.96 4.34
H -1.53 -0.16 2.97
H 0.06 0.42 3.53

Changing bonds at start, saddle and product (Å; atoms numbered as listed): S3–S4 2.04, 2.33, 4.16; C5–H14 1.09, 1.46, 2.81; C1–H14 3.55, 1.27, 1.09